Computed reactions, easiest found (gas phase, electronic energies; products apart; from a machine-learned potential, ±0.6 kcal/mol)

{"reactant": "C/C=C1\\C(=O)C2=CCC21", "reactions_kcal_mol": [{"product": "C=CC1=C/C(=C/C)C1=O", "barrier": 21.7, "reaction_energy": -36.3, "type": "ring opening"}]}

---

{"reactant": "C/C=C(/CC)C(N)CN", "reactions_kcal_mol": [{"product": "C=N.CCC(=CN)CC", "barrier": 48.5, "reaction_energy": 18.0}, {"product": "C/C=C(/CC)CN.C=N", "barrier": 101.1, "reaction_energy": 23.0}]}